[1,2] shift of a group, calculated (electronic energies, gas phase; closed-shell steps only; machine-learned potential)

barrier in kcal/mol
O=NC1(Cl)OCS1 | [O-][N+]1=C(Cl)OCS1 | 23.9 ± 0.5
C[C@H]1S[C@@H](N=O)N1C | CC1SN([O-])C=[N+]1C | 25.2 ± 0.6
CNC(C)(N)C=S | CNC(=[NH2+])C(C)[S-] | 33.6 ± 0.5
CSC1COC1=O | C[S+]1C=C([O-])OC1 | 58.2 ± 0.5
CNO[C@](C)(OC)[C@@H](C)N | COC(C)(C(C)N)[NH+](C)[O-] | 64.5 ± 2.1
CNC(CN)PO | CN[PH](O)=CCN | 68.6 ± 0.5